Calculated reaction energies (gas phase, electronic energies; relative to separate molecules; products apart, ions in contact; closed-shell steps only)

Reactions of C=C(C)CC(CC)CC
  C/C=C/CC.C=C(C)C   reaction energy 19.7 ± 0.4 kcal/mol
  CCC(CC)[C@@H]1C[C@@H]1C   reaction energy 7.0 ± 0.4 kcal/mol
  CCC1CCC(C)(C)C1   reaction energy -17.1 ± 0.4 kcal/mol
  C.C#CCC(CC)CC   reaction energy 31.8 ± 0.4 kcal/mol


Reactions of C=C1CCCC1(C)C(C)=S
  C[C@@H]1SCC2=CCC[C@]21C   reaction energy -14.6 ± 0.7 kcal/mol
  C=C(S)C1(C)CCCC1=C   reaction energy 3.9 ± 0.7 kcal/mol
  C=C=S.CC1=C(C)CCC1   reaction energy 23.8 ± 0.7 kcal/mol
  C=C1SC[C@@H]2CCC[C@@]12C   reaction energy -10.4 ± 0.7 kcal/mol
  C[C@@H]1SC=C2CCC[C@@]21C   reaction energy -14.6 ± 0.7 kcal/mol
  C=CC/C(C)=C(/C)C(C)=S   reaction energy 16.0 ± 0.7 kcal/mol


Reactions of C=C(O)C1(C)NOC(=O)O1
  C=C(O)/C(C)=[NH+]/[O-].O=C=O   reaction energy -2.0 ± 0.7 kcal/mol
  C=C1O[C@@]2(O)ON[C@]1(C)O2   reaction energy 16.6 ± 0.7 kcal/mol
  CC(=O)C1(C)NOC(=O)O1   reaction energy -9.7 ± 0.7 kcal/mol
  C=C1OC(=O)ONC1(C)O   reaction energy 8.6 ± 0.7 kcal/mol
  C=C(O)[C@@]1(C)O[C@]2(O)ON21   reaction energy 43.4 ± 0.7 kcal/mol


Reactions of CCOC1(Br)CNON1
  Br.CCOC1=NONC1   reaction energy 6.3 ± 0.7 kcal/mol
  C=C.OC1(Br)CNON1   reaction energy 19.3 ± 0.6 kcal/mol
  BrC1=CNON1.CCO   reaction energy 32.9 ± 0.6 kcal/mol


Reactions of C/C(N)=C(\N)F.N#CC1=CCN1
  C[C@@](N)(C(=N)F)[C@]1(C#N)CCN1   reaction energy -36.5 ± 0.8 kcal/mol
  CC(N)(C(=N)F)C(=N)C1=CCN1   reaction energy -16.6 ± 0.8 kcal/mol
  C[C@@](N)(C(=N)F)[C@H]1CN[C@@H]1C#N   reaction energy -35.7 ± 0.8 kcal/mol
  C[C@@](N)([C@H](N)F)[C@]1(C#N)C=CN1   reaction energy -25.4 ± 0.8 kcal/mol
  C/C(N)=C(\[NH-])F.N#CC1=[NH+]CC1   reaction energy 15.6 ± 2.2 kcal/mol


Reactions of CC/C(CO)=C(\C)Br
  Br.C=C=C(CC)CO   reaction energy 31.9 ± 0.6 kcal/mol
  CC/C(C)=C(/Br)CO   reaction energy -0.2 ± 0.6 kcal/mol
  CC[C@@]1([C@@H](C)Br)CO1   reaction energy 6.9 ± 0.6 kcal/mol
  C=O.CC/C=C(/C)Br   reaction energy 18.4 ± 0.6 kcal/mol
  C.C=C(Br)C(=C)CO   reaction energy 20.6 ± 0.6 kcal/mol
  C=O.CC/C=C(\C)Br   reaction energy 19.8 ± 0.6 kcal/mol


Reactions of C#C/C=[BH-]\[OH+]C/C(P)=C\N
  C#CCBO.C=C(P)C=N   reaction energy -34.1 ± 0.7 kcal/mol


Reactions of C#CC(=S)C(CC)CCl
  C#C/C(S)=C/CCl.C=C   reaction energy 29.1 ± 0.6 kcal/mol
  C#C/C(S)=C(\CC)CCl   reaction energy -0.3 ± 0.6 kcal/mol
  C#CC(=S)C(=C)CC.Cl   reaction energy 16.2 ± 0.6 kcal/mol
  C=C1C(=S)[C@@H](CC)[C@H]1Cl   reaction energy -13.5 ± 0.6 kcal/mol